Computed reactions and their energies (gas phase, electronic energies; reactants and products apart; closed-shell steps only; machine-learned potential, ±0.03 eV)

**CO.N#C/C=C\c1ccco1**
→ COC(C#N)Cc1ccco1: ΔE -0.45 eV  (addition)
→ CO[C@@H]1C=CO[C@H]1/C=C\C#N: ΔE 0.31 eV  (addition)

**CC(C)(O)C1=NC(=S)S1**
→ CC(C)(O)C(=S)N=C=S: ΔE -0.74 eV  (ring opening)
→ CC(C)(O)C#N.S=C=S: ΔE -0.82 eV  (retro-[2+2] cycloaddition)
→ CC(C)=O.S=C1N=CS1: ΔE 0.80 eV  (loss of acetone)
→ C[C@@]1(O)C[C@]12N=C(S)S2: ΔE 0.72 eV

**N#C/C=C\C(F)F**
→ N#CC(F)/C=C/F: ΔE 0.56 eV  ([1,3] shift of a group)
→ N#CC1[C@@H](F)[C@@H]1F: ΔE 0.91 eV
→ F/C=C/C=C=NF: ΔE 3.29 eV  ([1,5] shift of a group)
→ N=C1C=CC1(F)F: ΔE 0.96 eV
→ N=C=C=CC(F)F: ΔE 1.66 eV

**CC(=O)N/C=C/C#N.c1ccoc1**
→ CC(=O)N[C@@H]1[C@@H](C#N)[C@H]2C=C[C@@H]1O2: ΔE -0.36 eV  ([4+2] cycloaddition)
→ CC(=O)N[C@@H]1C=C=N[C@@H]2C=CO[C@@H]21: ΔE 1.42 eV  ([4+2] cycloaddition)

**C=CC=C.N#C/C=C\Cl**
→ N#C[C@@H]1CC=CC[C@@H]1Cl: ΔE -2.01 eV  ([4+2] cycloaddition)
→ Cl/C=C\C1=NCC=CC1: ΔE -1.03 eV  ([4+2] cycloaddition)

**C#C[C@@H]1[C@H](C)[C@H]1CF**
→ C=C=CC(C=C)CF: ΔE -0.12 eV

**N#Cc1cc[nH]n1.N=C(O)CCN**
→ N=C(NC(=O)CCN)c1cc[nH]n1: ΔE -1.19 eV  (addition)
→ N=C(/N=C(\O)CCN)c1cc[nH]n1: ΔE -0.57 eV  (addition)

**C=NC#CNCO**
→ C=NC=C=N.C=O: ΔE 0.23 eV  (loss of formaldehyde)
→ C=NC#CN.C=O: ΔE 0.95 eV  (loss of formaldehyde)
→ CN=C=C=NCO: ΔE 0.21 eV  ([1,5] hydrogen shift)